Isomers by computed energy, kcal/mol (electronic energies, gas phase; best shapes found; ±0.6 kcal/mol)

C=NC1=C(C)C(Br)CO1 < C=C(C)C(Br)COC#N < C[C@]12CN=C1OC[C@@H]2Br
0.0, 10.2, 20.6

CCC1NCCN1CN < C/C=C/N(CN)CCN < C/C=C/NCCNCN
0.0, 9.6, 10.8